Easiest reactions found, calculated (electronic energies, gas phase; reactants and products apart; closed-shell steps only; machine-learned potential)

Reactions of BSC1C=CC=N1

| product | reaction energy (kcal/mol) | barrier (kcal/mol) |
|---|---|---|
| BSc1ccc[nH]1 | -16.2 ± 0.5 | 34.9 ± 0.5 |
| B=S.c1cc[nH]c1 | -13.1 ± 0.5 | 64.2 ± 2.1 |
| BSCC#C.C#N | 41.7 ± 0.5 | 118.9 ± 2.1 |

Reactions of CC(=N)C(C)([SiH3])Cl

| product | reaction energy (kcal/mol) | barrier (kcal/mol) |
|---|---|---|
| C/C(Cl)=C(/C)N[SiH3] | -9.6 ± 0.5 | 46.3 ± 0.5 |
| CC(=N)C(C)[SiH2]Cl | -38.1 ± 0.5 | 48.3 ± 0.5 |
| C=C([SiH3])C(C)=N.Cl | 14.7 ± 0.5 | 54.5 ± 0.5 |
| CC(=[NH2+])C(C)([SiH2-])Cl | 30.9 ± 0.6 | 63.2 ± 0.5 |
| C=C(N)C(C)([SiH3])Cl | 3.6 ± 0.5 | 69.2 ± 0.5 |
| CC(=N)C(C)=[SiH2].Cl | 32.7 ± 0.5 | 71.4 ± 2.1 |
| C[C@@H]1N[SiH2][C@@]1(C)Cl | -11.3 ± 0.5 | 78.2 ± 0.5 |
| CC#N.CC([SiH3])Cl | 6.7 ± 0.5 | 96.2 ± 0.6 |
| C.CC([SiH3])(Cl)C#N | 9.2 ± 0.5 | 101.3 ± 0.5 |

Reactions of CC(C)(S)CC(C)(C)CN

| product | reaction energy (kcal/mol) | barrier (kcal/mol) |
|---|---|---|
| CC(C)=CC(C)(C)CN.S | 17.6 ± 0.7 | 61.2 ± 0.8 |
| CC(C)(C)CN.CC(C)=S | 13.0 ± 0.7 | 74.7 ± 0.7 |
| C=N.CC(C)CC(C)(C)S | 19.9 ± 0.7 | 101.6 ± 0.7 |

Reactions of NCC(=O)S.Oc1ccoc1

| product | reaction energy (kcal/mol) | barrier (kcal/mol) |
|---|---|---|
| NCC(=S)OC1C=C(O)CO1 | 1.5 ± 0.8 | 21.7 ± 0.8 |
| NC[C@@]1(S)O[C@H]2C=C(O)[C@@H]1O2 | 7.1 ± 0.8 | 22.7 ± 0.8 |
| NCC(=O)SC1OCC=C1O | -8.7 ± 0.8 | 31.5 ± 0.8 |

Reactions of CCc1ncco1.OC/N=C/[SiH3]

| product | reaction energy (kcal/mol) | barrier (kcal/mol) |
|---|---|---|
| CCC1=N[C@@H]([C@H]([SiH3])/N=C\O)CO1 | -28.4 ± 0.8 | 36.3 ± 0.8 |
| CCC1([SiH2]/C=N/CO)N=CCO1 | -4.9 ± 0.8 | 38.3 ± 0.8 |
| CC[C@@H]1N=C[C@@H](OC/N=C/[SiH3])O1 | 2.4 ± 0.8 | 63.8 ± 0.9 |

Reactions of C=C1CN(C)OCN1

| product | reaction energy (kcal/mol) | barrier (kcal/mol) |
|---|---|---|
| C=NC(=C)C[NH+](C)[O-] | 27.6 ± 0.6 | 44.9 ± 0.6 |
| C=NOCNC(=C)C | 1.8 ± 0.6 | 59.5 ± 0.6 |
| CC1=NCON(C)C1 | -9.0 ± 0.6 | 59.6 ± 0.6 |
| C=NCC(=C)NCO | -25.4 ± 0.6 | 61.3 ± 0.6 |
| C=C1NCOC1NC | -30.8 ± 0.6 | 83.1 ± 0.6 |

Reactions of C=NB(C)CC.C[C@H](Cl)[C@@H](C)Cl

| product | reaction energy (kcal/mol) | barrier (kcal/mol) |
|---|---|---|
| C.C=NB(CC)C[C@@H](Cl)[C@H](C)Cl | -2.7 ± 0.8 | 56.8 ± 0.8 |
| C=NB(C)[C@@](C)(Cl)[C@@H](C)Cl.CC | -2.2 ± 0.8 | 61.9 ± 0.8 |
| CCB(C)/N=C\Cl.CCC(C)Cl | -6.9 ± 0.8 | 72.8 ± 0.9 |

Reactions of C=CSC(C)(N)N=C=O

| product | reaction energy (kcal/mol) | barrier (kcal/mol) |
|---|---|---|
| C/C(N)=N\C(=O)CC=S | -6.0 ± 0.6 | 25.0 ± 0.7 |
| CC(=N)N=C=O.CC=S | 10.1 ± 0.7 | 33.5 ± 0.7 |
| C=CSC(C)=N.N=C=O | 9.2 ± 0.7 | 35.5 ± 0.6 |
| C=C(N)N=C=O.CC=S | 17.7 ± 0.6 | 44.0 ± 0.7 |